Computed barriers for different R in [R]CC(=O)O with phosphine (gas phase, no zero-point energy; reactants and products apart; closed-shell steps only; lowest routes found; from a machine-learned potential, ±0.5 kcal/mol)

R = mercapto: O=C(O)CS.P → O=C(CS)OP.[H][H]

| R | barrier (kcal/mol) | reaction energy (kcal/mol) |
|---|---|---|
| fluoro | 73 | 10 |
| mercapto | 74 | 10 |
| fluoromethyl | 75 | 10 |
| cyclopropyl | 76 | 10 |
| methyl | 76 | 10 |